[1,3] hydrogen shift, calculated (gas phase, electronic energies; closed-shell steps only)

(reaction energy; kcal/mol)
CBNC(C)=O → CB/N=C(\C)O: 17.2 ± 0.4
CC(=O)NBCc1ccc(N)cc1 → C/C(O)=N/BCc1ccc(N)cc1: 15.6 ± 0.9
OC1OCCC(=S)O1 → OC1OCC=C(S)O1: 6.9 ± 0.6
O=NCCCl → O/N=C/CCl: -15.6 ± 0.3
O=C(O)CBS → OC(O)=CBS: 16.1 ± 0.4
NC(=O)CC(Br)N=O → N/C(O)=C\C(Br)N=O: 20.2 ± 0.6
COC(CSC)N=O → CO/C(CSC)=N/O: -23.0 ± 0.6
O=NC(Cl)CCl → O/N=C(/Cl)CCl: -15.1 ± 0.4
C=C(NC)[SiH](CN)O[SiH3] → C/N=C(/C)[SiH](CN)O[SiH3]: 3.6 ± 0.6
CBCC(C)=O → C=C(O)CBC: 12.1 ± 0.4
CBNC(C)=O → C=C(O)NBC: 20.7 ± 0.4
C=NOC(=O)C(=O)CS → C=NOC(=O)/C(O)=C/S: -2.1 ± 0.6
CBc1ccc(N)cc1 → CB=C1C=CC(N)=CC1: 52.8 ± 0.6
C[C@@H]1[C@@H](N)NCN1C → C[C-]1C([NH3+])NCN1C: 73.6 ± 0.6
CN(C)CC(CC(=O)O)N=O → CN(C)CC(C=C(O)O)N=O: 25.9 ± 0.8